Computed reactions, easiest found (gas phase, no zero-point energy; reactants and products apart; closed-shell steps only)

B[C@H]1O[C@@H]1F.NC1BN1

| product | barrier (kJ/mol) | reaction energy (kJ/mol) |
|---|---|---|
| B[C@H]1OBN[C@H](N)[C@@H]1F | 150 ± 3 | -442 ± 3 |


C[C@]1(Cl)CC[C@@]1(C)N=S

| product | barrier (kJ/mol) | reaction energy (kJ/mol) |
|---|---|---|
| CC1=[N+]([S-])C(C)(Cl)CC1 | 111 ± 9 | -157 ± 9 |
| C=C(Cl)CC/C(C)=N/S | 115 ± 9 | -87 ± 9 |
| CC1=[N+]([S-])CCC1(C)Cl | 135 ± 9 | -156 ± 9 |


C=CN(C)C(=O)CF

| product | barrier (kJ/mol) | reaction energy (kJ/mol) |
|---|---|---|
| C/C=[N+](C)\C([O-])=C\F | 234 ± 2 | 166 ± 2 |
| C/C=[N+](C)\C([O-])=C/F | 238 ± 2 | 159 ± 2 |
| C/N=C/CC(=O)CF | 241 ± 2 | 29 ± 2 |
| C=CN(C)/C(O)=C\F | 269 ± 2 | 108 ± 2 |
| C=C[NH+](C)/C([O-])=C/F | 314 ± 2 | 205 ± 2 |
| C/C=[N+](C)/C([O-])=C/F | 317 ± 9 | 168 ± 2 |
| CC1(CF)N=CCO1 | 345 ± 2 | 7 ± 2 |
| C#C.C/N=C(\O)CF | 355 ± 2 | 204 ± 2 |
| C=CN(C)CC(=O)F | 376 ± 3 | -2 ± 2 |


C=C(CC)[C-]1C2O[S+]12.CSCC(=S)S

| product | barrier (kJ/mol) | reaction energy (kJ/mol) |
|---|---|---|
| C=C(CC)C1(SC(=S)CSC)COS1 | 106 ± 4 | -37 ± 4 |


C/C=C/C(Br)=C=C(C)NC

| product | barrier (kJ/mol) | reaction energy (kJ/mol) |
|---|---|---|
| CN/C(C)=C1/C(Br)=CC1C | 154 ± 3 | -15 ± 3 |
| CCC1C(Br)=C1/C(C)=N/C | 244 ± 3 | 71 ± 3 |
| C=C(/C=C(Br)\C=C\C)NC | 247 ± 3 | -48 ± 3 |
| C/N=C(\C)[C@]12[C@H]([C@@H]1C)[C@@H]2Br | 284 ± 3 | 32 ± 3 |


O=C1CC(Br)CC1=S

| product | barrier (kJ/mol) | reaction energy (kJ/mol) |
|---|---|---|
| C=CCC(=S)C(=O)Br | 211 ± 2 | 65 ± 2 |
| Br.O=C1CC=CC1=S | 222 ± 2 | 57 ± 3 |
| Br.O=C1C=CCC1=S | 225 ± 2 | 65 ± 2 |
| O=C1CC(Br)C=C1S | 256 ± 3 | -39 ± 2 |
| C=C(Br)CC(S)=C=O | 291 ± 9 | 89 ± 2 |
| OC1=CC(Br)CC1=S | 310 ± 2 | -23 ± 2 |


COC12CCCN(CN1N)O2

| product | barrier (kJ/mol) | reaction energy (kJ/mol) |
|---|---|---|
| C=[N+]([O-])CCC/C(=N/N)OC | 159 ± 3 | 47 ± 3 |
| COC12CCCN([CH-]N1[NH3+])O2 | 292 ± 3 | 288 ± 3 |
| CO.NN1CN2CCC=C1O2 | 366 ± 3 | 229 ± 3 |


O=C1BP[C@H]2C[C@H]2O1

| product | barrier (kJ/mol) | reaction energy (kJ/mol) |
|---|---|---|
| [O+]#C[BH-]1OC2CC2P1 | 21 ± 2 | -97 ± 2 |